Loss of water, calculated (gas phase, electronic energies; products apart, ions in contact; closed-shell steps only)

(barrier, reaction energy; kcal/mol)
N#CC(CO)CCl | C=C(C#N)CCl.O | 64.2 ± 0.5 | +12.3 ± 0.5
COC[C@H](C)[C@H](C)O | C/C=C(/C)COC.O | 74.8 ± 0.3 | +15.0 ± 0.3
C[C@@H]1[C@H](O)[C@@H]1O | C/C=C\C=O.O | 52.1 ± 0.4 | -9.6 ± 0.2
N#CC(CN)CC(=O)O | N#CC(C=C=O)CN.O | 84.4 ± 0.6 | +37.7 ± 0.6
C[SiH2]/C=C/CO | C=C=C[SiH2]C.O | 81.2 ± 0.4 | +18.4 ± 0.4
C=C=C1CCCC(C)(O)C1=O | C=C=C1CCC=C(C)C1=O.O | 75.0 ± 0.5 | +10.6 ± 0.5
CC(NS)N(O)CO | CC(/N=C/O)NS.O | 61.2 ± 0.6 | -32.0 ± 0.6
C=CP(C)C(C)(C)C(=C)O | C#CC(C)(C)P(C)C=C.O | 84.7 ± 0.7 | +28.3 ± 0.7
CC(O)(CO)C1(C)CC1 | C=C(CO)C1(C)CC1.O | 65.7 ± 0.4 | +17.4 ± 0.4
NC(O)C(O)=S | N=CC(O)=S.O | 58.3 ± 0.4 | +13.2 ± 0.4
C/C=C(\[SiH2]C(C)=O)C(=N)O | C/C=C(/C#N)[SiH2]C(C)=O.O | 62.4 ± 0.7 | +9.1 ± 0.7
CO/C(=C(/C)O)N(C)N | C=C=C(OC)N(C)N.O | 83.2 ± 0.7 | +28.8 ± 0.6
CC(O)(CN[SiH3])NCN | C=C(CN[SiH3])NCN.O | 58.1 ± 0.6 | +17.4 ± 0.6
C/C=C(\C)C(C)(O)C=N | C=C(C=N)/C(C)=C/C.O | 74.4 ± 0.6 | +12.8 ± 0.6
C=C[C@H](C)C(=C=S)[C@@H](O)S | C=CC(C)C(=C=S)C=S.O | 41.2 ± 0.7 | +4.3 ± 0.7
C=C[C@]([O-])(O)C[C@H]1CO1 | C=CC(=O)C[C-]1CO1.O | 27.1 ± 0.4 | +24.8 ± 0.4
COC(C=O)(CS)CPO | COC(C=O)(C=P)CS.O | 65.8 ± 0.7 | +33.4 ± 0.7
N#CCCCC(=O)O | N#CCCC=C=O.O | 79.8 ± 0.6 | +39.5 ± 0.6
C=CCC(C#N)CO | C=CCC(=C)C#N.O | 64.9 ± 0.6 | +10.5 ± 0.6
O=S(=O)([O-])OCCO | C=COS(=O)(=O)[O-].O | 73.5 ± 0.6 | +1.0 ± 0.6
CN/C=C(/NS)C(O)CO | C=C(O)/C(=C\NC)NS.O | 77.6 ± 0.7 | +5.8 ± 0.7
C[C@H]1NN=C(OO)[C@@]1(O)Br | Cc1[nH]nc(OO)c1Br.O | 69.6 ± 0.7 | -7.6 ± 0.7